Reactions found by calculation (gas phase, no zero-point energy; products apart; closed-shell steps only; ±0.6 kcal/mol)

CC(=C=C(C)[NH:2]N)[OH:1] → CC(=C=C(C)[NH2+:2]N)[O-:1] ([1,5] hydrogen shift): broken O1–H3; formed N2–H3; ΔE = 32.5 kcal/mol; barrier 35.5 kcal/mol

CC(NN)=[C:2]=C(C)[OH:1] → CC(=[O:1])/[CH:2]=C(\C)NN ([1,3] hydrogen shift): broken O1–H3; formed C2–H3; ΔE = -29.1 kcal/mol; barrier 36.5 kcal/mol

CC(O)=[C:1]=C(C)[NH:2]N → C/C(O)=[CH:1]\C(C)=[N:2]\N ([1,3] hydrogen shift): broken N2–H3; formed C1–H3; ΔE = -22.8 kcal/mol; barrier 42.7 kcal/mol

C[C:1](O)=C=[C:2](C)[NH:3][NH2:4] → C[CH:1](O)C#[C:2]C.[NH:3]=[NH:4] (fragmentation): broken C2–N3, N4–H5; formed C1–H5; ΔE = 25.9 kcal/mol; barrier 50.4 kcal/mol

CC(=C=[C:2]([CH3:1])[OH:3])NN → CC(=C=[C:2]=[O:3])NN.[CH4:1] (loss of methane): broken C1–C2, O3–H4; formed C1–H4; ΔE = 1.5 kcal/mol; barrier 92.4 kcal/mol

---

CN[C:1](C)([PH2:2])[C:3](C)(C)C → CN[C:1](C)=[PH:2].C[CH:3](C)C (fragmentation): broken C1–C3, P2–H4; formed C3–H4; ΔE = 6.3 kcal/mol; barrier 78.7 kcal/mol

C[NH:1][C:2](C)(P)[C:3](C)(C)C → C/[N:1]=[C:2](\C)P.C[CH:3](C)C (fragmentation): broken N1–H4, C2–C3; formed C3–H4; ΔE = 13.2 kcal/mol; barrier 99.0 kcal/mol